Easiest reactions found, calculated (electronic energies, gas phase; relative to separate molecules; closed-shell steps only; from a machine-learned potential, ±0.04 eV)

Start: FC1=NOCN1.ONCN1CN1

| product | barrier (eV) | reaction energy (eV) | kind |
|---|---|---|---|
| ONCN1CN1C1(F)NCON1 | 2.31 | -0.81 | addition |